Partners for N=CC(F)F: lowest calculated barriers found (electronic energies, gas phase; reactants and products apart; closed-shell steps only)

| partner | products | barrier (kcal/mol) | reaction energy (kcal/mol) |
|---|---|---|---|
| nitrone | CN1CNC(C(F)F)O1 | 7 ± 1 | -26 ± 1 |
| formonitrile oxide | FC(F)C1NC=NO1 | 11 ± 1 | -43 ± 1 |
| cyclopentadiene | NC(C(F)F)C1C=CC=C1 | 22 ± 1 | -23 ± 1 |
| hydrogen sulfide | NC(S)C(F)F | 29 ± 1 | -19 ± 1 |
| pyridine | FC(F)[C@@H]1N[C@@H]2C=C[C@H]1C=N2 | 29 ± 1 | 2 ± 1 |
| N,N-dimethylvinylamine | CN(C)[C@@H]1C[C@H](C(F)F)N1 | 33 ± 1 | -17 ± 1 |
| hydrogen fluoride | NC(F)C(F)F | 34 ± 1 | -17 ± 1 |
| methylamine | CNC(N)C(F)F | 34 ± 1 | -21 ± 1 |
| phosphine | NC(P)C(F)F | 39 ± 2 | -22 ± 1 |
| ethanol | CCOC(N)C(F)F | 43 ± 1 | -19 ± 1 |
| methyl vinyl ether | COC(C)NC=C(F)F | 43 ± 1 | -13 ± 1 |
| hydrogen cyanide | N=CNC=C(F)F | 48 ± 1 | -8 ± 1 |
| methylenetrimethylphosphorane | CC(=N)C(F)F.CP(C)C | 49 ± 1 | -33 ± 1 |
| hydroxylamine | ONNCC(F)F | 58 ± 2 | -4 ± 1 |
| trimethylamine | CNC(C(F)F)N(C)C | 66 ± 1 | -17 ± 1 |